Computed barriers for different R in [R]CC(=O)SC with hydroxylamine (addition) (gas phase, electronic energies; relative to separate molecules; lowest routes found; ±0.6 kcal/mol)

R = carbamoyl: CSC(=O)CC(N)=O.NO → CSC(O)(CC(N)=O)NO

barrier relative to R = H, reaction energy (kcal/mol)
- chloromethyl  -3  -3
- methoxy  -3  -6
- methoxymethyl  2  -4
- chloro  5  -4
- carbamoyl  0  -5
- amino  -1  -7
- H  0  -5
(R = H: 33 kcal/mol)